Computed reactions and their energies (gas phase, no zero-point energy; products apart; ±0.5 kcal/mol)

reactant: C=CO/[C:1](CC)=C(\S)[CH2:2][CH2:3][OH:4]
product: C=CO[CH:1](CC)C(S)=[CH2:2].[CH2:3]=[O:4]
bonds: broken C2-C3, O4-H5; formed C1-H5
reaction energy: 20.7 kcal/mol

reactant: CCC(C#C[NH2:2])=[O:1]
product: CCC(=C=C=[NH:2])[OH:1]
bonds: broken N2-H3; formed O1-H3
reaction energy: 6.4 kcal/mol

reactant: N[C:4]#C[C:3](=O)[CH2:2][CH3:1]
product: N[CH:4]=C=[C:3]=O.[CH2:1]=[CH2:2]
bonds: broken C1-H5, C2-C3; formed C4-H5
reaction energy: 18.7 kcal/mol

reactant: C[CH2:1]C(C#CN)=[O:2]
product: C/[CH:1]=C(\C#CN)[OH:2]
bonds: broken C1-H3; formed O2-H3
reaction energy: 10.8 kcal/mol

reactant: CCC(=O)[C:1]#C[NH2:2]
product: CCC(=O)[CH:1]=C=[NH:2]
bonds: broken N2-H3; formed C1-H3
reaction energy: -15.2 kcal/mol